[R]CNC(=O)CCC#N: computed barriers against R (electronic energies, gas phase; closed-shell steps only; lowest routes found; ±0.8 kcal/mol)

R = hydroxymethyl: N#CCCC(=O)NCCO → CCC#N.O=C=NCCO

barrier, kcal/mol
CNC(=O)CCC#N → CCC#N.CN=C=O: 86.9
C=CCCNC(=O)CCC#N → C=CCCN=C=O.CCC#N: 88.1
CC#CCNC(=O)CCC#N → CC#CCN=C=O.CCC#N: 88.2
N#CCCC(=O)NCCO → CCC#N.O=C=NCCO: 88.2
N#CCCC(=O)NCC1CO1 → CCC#N.O=C=NCC1CO1: 88.7